Lowest calculated barriers found (gas phase, electronic energies; products apart; closed-shell steps only)

Reactions of C=CCCC(Br)CC
1. Br.C=CCC/C=C/C; Ea = 2.29 ± 0.02 eV   ΔE 0.97 ± 0.03 eV  (loss of hydrogen bromide)
2. Br.C=CC/C=C\CC; Ea = 2.31 ± 0.03 eV   ΔE 1.04 ± 0.03 eV  (loss of hydrogen bromide)
3. Br.C=CCC/C=C\C; Ea = 2.38 ± 0.03 eV   ΔE 1.03 ± 0.03 eV  (loss of hydrogen bromide)
4. C=C(Br)CC.C=CC; Ea = 2.61 ± 0.02 eV   ΔE 1.08 ± 0.02 eV  (loss of propene)
5. CCC(Br)CC1CC1; Ea = 3.35 ± 0.09 eV   ΔE 0.26 ± 0.02 eV
6. C[C@@H]1[C@@H](C)CC[C@@H]1Br; Ea = 3.81 ± 0.03 eV   ΔE -0.66 ± 0.02 eV
7. CCC1(Br)CCCC1; Ea = 4.52 ± 0.03 eV   ΔE -0.76 ± 0.02 eV
Reactions of C=C[C@@]1(C)COC[C@H]1O
1. C/C=C(/C)COCC=O; Ea = 1.72 ± 0.02 eV   ΔE 0.33 ± 0.02 eV
2. C/C=C(\C)COCC=O; Ea = 1.79 ± 0.02 eV   ΔE 0.36 ± 0.02 eV
3. C[C@H]1O[C@@H]2COC[C@]12C; Ea = 2.90 ± 0.02 eV   ΔE 0.07 ± 0.02 eV
4. C[C@@]12CCO[C@@H]1COC2; Ea = 3.13 ± 0.02 eV   ΔE -0.52 ± 0.02 eV
5. C=CC1(C)C=COC1.O; Ea = 3.21 ± 0.02 eV   ΔE 0.44 ± 0.02 eV  (loss of water)
6. C=CC(C)(C=O)COC; Ea = 3.84 ± 0.02 eV   ΔE 0.42 ± 0.02 eV
Reactions of C[C@@H](Br)[C@@H]1CO1
1. Br.C=CC1CO1; Ea = 2.41 ± 0.02 eV   ΔE 1.00 ± 0.02 eV  (loss of hydrogen bromide)
2. CC(Br)CC=O; Ea = 2.61 ± 0.09 eV   ΔE -0.94 ± 0.02 eV
3. CC(=O)C(C)Br; Ea = 2.75 ± 0.09 eV   ΔE -1.16 ± 0.02 eV
4. C/C(Br)=C/CO; Ea = 2.87 ± 0.02 eV   ΔE -0.41 ± 0.02 eV
5. Br.C/C=C1/CO1; Ea = 2.88 ± 0.02 eV   ΔE 1.25 ± 0.02 eV  (loss of hydrogen bromide)